Computed reactions and their energies (gas phase, electronic energies; reactants and products apart; ±0.03 eV)

reaction, reaction energy (eV)
CN[C@H]1S[C@](C)(ONO)[C@H]1C -> C/N=C/[C@H](C)[C@](C)(S)ONO | 0.24
CN[C@H]1S[C@](C)(ONO)[C@H]1C -> CN[C@H]1S[C@](C)(O)[C@H]1C.N=O | 0.20
CN[C@H]1S[C@](C)(ONO)[C@H]1C -> CCC(C)(ONO)S/C=N/C | 0.16
CC1NPC1=O.CP(C)SCN -> CC(N)C(=O)PCP(C)SCN | -0.86
C[C@H]1CN(C)[C@@H]1P -> CNCC(C)C=P | -0.20
C[C@H]1CN(C)[C@@H]1P -> CCCN(C)C=P | -0.50
CC(=C=N)SS.COCC(=N)O -> COCC(=O)N/C(N)=C(\C)SS | -1.88
CC(=C=N)SS.COCC(=N)O -> COCC(=N)O/C(N)=C(\C)SS | -1.02
CC(=C=N)SS.COCC(=N)O -> CO/C=C(/O)NC(C)(C=N)SS | -0.39
C[C@H]1CO[C@@H](C)[C@H](S)O1 -> C[C@@H](C=S)OC[C@H](C)O | 0.49
C[C@H]1CO[C@@H](C)[C@H](S)O1 -> C=CCO[C@@H](C)[C@@H](O)S | 0.65
C[C@H]1CO[C@@H](C)[C@H](S)O1 -> C=C[C@H](S)O[C@@H](C)CO | 0.66
C[C@H]1CO[C@@H](C)[C@H](S)O1 -> C/C=C/O[C@@H](C)[C@@H](O)S | 0.45
C[C@H]1CO[C@@H](C)[C@H](S)O1 -> C/C=C(\S)OC(C)CO | 0.48
C=C(CS)CC=O -> C=C1CSC(O)C1 | -0.45
C=C(CS)CC=O -> CC1(CC=O)CS1 | -0.24
C=C(CS)CC=O -> OC1CC(=CS)C1 | 0.53
C=C(CS)CC=O -> C=C=CS.C=CO | 1.93
C=C(CS)CC=O -> S/C=C1\CCOC1 | 0.07